Computed reactions, easiest found (gas phase, no zero-point energy; relative to separate molecules; products apart, ions in contact; closed-shell steps only)

{
  "reactant": "CC(=O)O/C=C/C=[O+]/C(C)=O",
  "reactions_kcal_mol": [
    {
      "product": "CC(=O)OC=C=C[OH+]C(C)=O",
      "barrier": 83,
      "reaction_energy": 48,
      "error": 1,
      "type": "[1,3] hydrogen shift"
    },
    {
      "product": "C=C(O)O/C=C/C=[O+]/C(C)=O",
      "barrier": 88,
      "reaction_energy": 21,
      "error": 1,
      "type": "[1,3] hydrogen shift"
    },
    {
      "product": "C=COC(C)=O.CC#[O+].[C-]#[O+]",
      "barrier": 123,
      "reaction_energy": 43,
      "error": 1
    }
  ]
}

---

{
  "reactant": "C[C@H]1/C(=C/C(Cl)=C=C=O)[C@H]1C",
  "reactions_kcal_mol": [
    {
      "product": "C/C=C1\\C=C(Cl)C(=C=O)C1C",
      "barrier": 24,
      "reaction_energy": -46,
      "error": 1,
      "type": "[1,5] shift of a group"
    },
    {
      "product": "C=CC(=C/C)/C=C(/Cl)C=C=O",
      "barrier": 26,
      "reaction_energy": -29,
      "error": 2
    },
    {
      "product": "CC1=C(/C=C(/Cl)C=C=O)C1C",
      "barrier": 36,
      "reaction_energy": -4,
      "error": 1,
      "type": "[1,5] hydrogen shift"
    },
    {
      "product": "C/C=C(C)/C=C\\C(Cl)=C=C=O",
      "barrier": 64,
      "reaction_energy": -14,
      "error": 1
    },
    {
      "product": "CC(=C=O)/C(Cl)=C\\C1=CC1C",
      "barrier": 76,
      "reaction_energy": 3,
      "error": 1,
      "type": "[1,5] shift of a group"
    }
  ]
}

---

{
  "reactant": "O=CC1CCCCC1=O",
  "reactions_kcal_mol": [
    {
      "product": "O=CC1=C(O)CCCC1",
      "barrier": 60,
      "reaction_energy": -5,
      "error": 1,
      "type": "[1,3] hydrogen shift"
    },
    {
      "product": "C=CCCC(=O)/C=C\\O",
      "barrier": 62,
      "reaction_energy": 16,
      "error": 1
    },
    {
      "product": "O=C1CCCC/C1=C/O",
      "barrier": 64,
      "reaction_energy": -4,
      "error": 1,
      "type": "[1,3] hydrogen shift"
    },
    {
      "product": "O=C1CCCC/C1=C\\O",
      "barrier": 65,
      "reaction_energy": 3,
      "error": 1,
      "type": "[1,3] hydrogen shift"
    },
    {
      "product": "O=C1CCCC/C=C/O1",
      "barrier": 69,
      "reaction_energy": 23,
      "error": 1,
      "type": "[1,3] shift of a group"
    },
    {
      "product": "O=CC1CCCC=C1O",
      "barrier": 70,
      "reaction_energy": 8,
      "error": 1,
      "type": "[1,3] hydrogen shift"
    },
    {
      "product": "C=CCC/C(O)=C/C=O",
      "barrier": 73,
      "reaction_energy": 16,
      "error": 1
    },
    {
      "product": "C=CCC/C(O)=C\\C=O",
      "barrier": 75,
      "reaction_energy": 26,
      "error": 1
    },
    {
      "product": "C=CCC(C=O)C(=C)O",
      "barrier": 75,
      "reaction_energy": 31,
      "error": 1
    },
    {
      "product": "O=C/C=C/CCCC=O",
      "barrier": 79,
      "reaction_energy": 21,
      "error": 1
    },
    {
      "product": "C=CCCC(C=O)C=O",
      "barrier": 84,
      "reaction_energy": 27,
      "error": 1
    },
    {
      "product": "O=C=CCCC/C=C/O",
      "barrier": 87,
      "reaction_energy": 33,
      "error": 1
    }
  ]
}

---

{
  "reactant": "CCO[C@]1(C)CC[C@@H]1F",
  "reactions_kcal_mol": [
    {
      "product": "C=C(C)OCC.C=CF",
      "barrier": 64,
      "reaction_energy": 18,
      "error": 2,
      "type": "retro-[2+2] cycloaddition"
    },
    {
      "product": "CCOC1(C)C=CC1.F",
      "barrier": 66,
      "reaction_energy": 18,
      "error": 1,
      "type": "loss of hydrogen fluoride"
    },
    {
      "product": "C=C.CCO/C(C)=C\\F",
      "barrier": 72,
      "reaction_energy": 26,
      "error": 2,
      "type": "retro-[2+2] cycloaddition"
    },
    {
      "product": "C=C(F)C(C)(C)OCC",
      "barrier": 86,
      "reaction_energy": -3,
      "error": 2
    },
    {
      "product": "C=C(OCC)C(F)CC",
      "barrier": 98,
      "reaction_energy": -7,
      "error": 1
    }
  ]
}

---

{
  "reactant": "CNN=C=C=N.O=N/C(Cl)=[NH+]\\[O-]",
  "reactions_kcal_mol": [
    {
      "product": "C/N=N/C#CN.O=N/C(Cl)=N\\O",
      "barrier": 1,
      "reaction_energy": -7,
      "error": 2
    },
    {
      "product": "CN/N=C1/ONC(Cl)=NOC1=N",
      "barrier": 17,
      "reaction_energy": -72,
      "error": 2,
      "type": "[5+2] cycloaddition"
    }
  ]
}

---

{
  "reactant": "NC#CP(S)CO",
  "reactions_kcal_mol": [
    {
      "product": "C=O.NC=C=PS",
      "barrier": 36,
      "reaction_energy": 15,
      "error": 1,
      "type": "loss of formaldehyde"
    },
    {
      "product": "[NH2+]=C=CP([S-])CO",
      "barrier": 39,
      "reaction_energy": 8,
      "error": 1,
      "type": "[1,3] hydrogen shift"
    },
    {
      "product": "N=C=C=PCO.S",
      "barrier": 44,
      "reaction_energy": 34,
      "error": 1,
      "type": "loss of hydrogen sulfide"
    },
    {
      "product": "NC=C=P(=S)CO",
      "barrier": 49,
      "reaction_energy": 0,
      "error": 1,
      "type": "[1,4] hydrogen shift"
    },
    {
      "product": "NC(S)=C=PCO",
      "barrier": 52,
      "reaction_energy": 11,
      "error": 1,
      "type": "[1,3] shift of a group"
    },
    {
      "product": "C=O.NC#CPS",
      "barrier": 71,
      "reaction_energy": 23,
      "error": 1,
      "type": "loss of formaldehyde"
    }
  ]
}